Calculated reactions, lowest barriers found (gas phase, no zero-point energy; relative to separate molecules; products apart, ions in contact; closed-shell steps only; machine-learned potential)

# CCS.FB(F)F
→ CCSB(F)F.F: energy change 17.3 ± 0.5 kcal/mol, Ea = 30.0 ± 0.5 kcal/mol
→ F.FB(F)CCS: energy change 31.0 ± 0.5 kcal/mol, Ea = 60.5 ± 0.5 kcal/mol
→ CCF.FB(F)S: energy change 35.9 ± 0.5 kcal/mol, Ea = 64.0 ± 0.6 kcal/mol
→ CC(S)B(F)F.F: energy change 31.2 ± 0.5 kcal/mol, Ea = 85.8 ± 0.5 kcal/mol


# CC/C(CCN)=C(/C)Br
→ C=C(CC)C(C)Br.C=N: energy change 22.7 ± 0.6 kcal/mol, Ea = 53.4 ± 0.6 kcal/mol


# C=[N+](C)[O-].COCS
→ C=NC.COC[SH]=O: energy change -5.8 ± 0.6 kcal/mol, Ea = 51.4 ± 0.6 kcal/mol
→ COCON(C)CS: energy change -16.4 ± 0.6 kcal/mol, Ea = 52.4 ± 0.6 kcal/mol
→ C=O.CON(C)CS: energy change -1.2 ± 0.6 kcal/mol, Ea = 57.7 ± 0.6 kcal/mol
→ C=NC.C[O+]([O-])CS: energy change 65.1 ± 0.6 kcal/mol, Ea = 72.0 ± 0.6 kcal/mol


# COC#C/C=C(\O)C#CS
→ COC#C/C=C(\O)C=C=S: energy change -15.3 ± 0.7 kcal/mol, Ea = 41.9 ± 0.7 kcal/mol


# CC=C=CSC.CSSC(C)=S
→ CSC#C[C@H](C)[C@](C)(S)SSC: energy change -15.5 ± 0.9 kcal/mol, Ea = 30.6 ± 0.9 kcal/mol


# CBC.CP(C)CS
→ CB(C)CP(C)CS.[H][H]: energy change 2.4 ± 0.6 kcal/mol, Ea = 30.4 ± 0.6 kcal/mol
→ CB(C)CS.CPC: energy change -7.3 ± 0.6 kcal/mol, Ea = 48.4 ± 0.6 kcal/mol


# CN(C)C.CS
→ CNC.CSC: energy change -2.9 ± 0.4 kcal/mol, Ea = 66.2 ± 0.4 kcal/mol


# SCc1cccs1.[N-]=[N+]=N
→ SCC1=C[C@H]2N=NN[C@H]2S1: energy change -7.1 ± 0.7 kcal/mol, Ea = 29.0 ± 0.7 kcal/mol
→ SC[C@]12N=NN[C@H]1C=CS2: energy change -6.4 ± 0.7 kcal/mol, Ea = 30.5 ± 0.7 kcal/mol
→ SCC1=C[C@H]2NN=N[C@H]2S1: energy change -5.7 ± 0.7 kcal/mol, Ea = 30.6 ± 0.7 kcal/mol
→ [N-]=[N+]=NC1CC=C(CS)S1: energy change -0.4 ± 0.7 kcal/mol, Ea = 34.5 ± 0.7 kcal/mol
→ [N-]=[N+]=NC1(CS)CC=CS1: energy change 1.2 ± 0.7 kcal/mol, Ea = 35.0 ± 0.7 kcal/mol
→ N#N.N=[SH]Cc1cccs1: energy change -24.3 ± 0.7 kcal/mol, Ea = 36.1 ± 0.7 kcal/mol
→ N=NNSCc1cccs1: energy change 0.2 ± 0.7 kcal/mol, Ea = 42.2 ± 0.7 kcal/mol
→ N=[N+]=N.[S-]Cc1cccs1: energy change 55.4 ± 2.1 kcal/mol, Ea = 56.4 ± 2.2 kcal/mol


# Cl[C@H]1CC[C@@H]2O[C@H]12
→ C1=C[C@H]2O[C@H]2C1.Cl: energy change 22.4 ± 0.5 kcal/mol, Ea = 57.9 ± 0.5 kcal/mol
→ O[C@H]1C=CC[C@@H]1Cl: energy change -8.2 ± 0.5 kcal/mol, Ea = 63.8 ± 0.5 kcal/mol
→ O[C@H]1CC=C[C@@H]1Cl: energy change -8.5 ± 0.5 kcal/mol, Ea = 66.9 ± 0.5 kcal/mol
→ OC1C=C(Cl)CC1: energy change -8.7 ± 0.5 kcal/mol, Ea = 67.8 ± 0.5 kcal/mol
→ O=C1CCCC1Cl: energy change -20.8 ± 0.5 kcal/mol, Ea = 69.2 ± 2.1 kcal/mol
→ ClC1CCC=CO1: energy change -8.2 ± 0.5 kcal/mol, Ea = 69.2 ± 0.5 kcal/mol


# C=[N+]=[N-].[N-]=[N+]=NCCN
→ C=NCCN.N#N.N#N: energy change -115.5 ± 0.6 kcal/mol, Ea = 34.4 ± 2.1 kcal/mol
→ C=NNC(N)CN=[N+]=[N-]: energy change -20.1 ± 0.6 kcal/mol, Ea = 49.4 ± 0.7 kcal/mol
→ C=[N+]=NCCN.[N-]=[N+]=[N-]: energy change 29.1 ± 0.8 kcal/mol, Ea = 67.8 ± 0.7 kcal/mol


# CN(C)CS
→ C[NH+](C)C[S-]: energy change 18.9 ± 0.3 kcal/mol, Ea = 29.6 ± 0.4 kcal/mol
→ CN(C)C=S.[H][H]: energy change 16.0 ± 0.4 kcal/mol, Ea = 75.8 ± 0.4 kcal/mol
→ C=NC.CS: energy change 16.7 ± 0.4 kcal/mol, Ea = 91.0 ± 0.4 kcal/mol


# CC1(C)N=C=C(N)N1
→ CC(C)=N[C]C(=N)N: energy change -0.5 ± 0.6 kcal/mol, Ea = 15.4 ± 0.6 kcal/mol
→ CC1(C)N=C=C([NH-])[NH2+]1: energy change 23.8 ± 0.6 kcal/mol, Ea = 62.2 ± 0.6 kcal/mol